Calculated reactions, lowest barriers found (gas phase, electronic energies; reactants and products apart; closed-shell steps only)

Reactions of C#C/C(C)=C\N.C/C=C/C(=N)S
→ CC1=C=C[C@@H](C)[C@H](C(=N)S)[C@H]1N: barrier 28.3 ± 0.8 kcal/mol; ΔE = -8.4 ± 0.9 kcal/mol  ([4+2] cycloaddition)

---

Reactions of CCC(S)CNPC
→ CC[C-](S)C[NH2+]PC: barrier 68.7 ± 0.6 kcal/mol; ΔE = 64.8 ± 0.6 kcal/mol  ([1,3] hydrogen shift)
→ C/C=C\CNPC.S: barrier 70.0 ± 0.6 kcal/mol; ΔE = 22.8 ± 0.6 kcal/mol  (loss of hydrogen sulfide)
→ CCC=S.CNPC: barrier 76.4 ± 0.6 kcal/mol; ΔE = 24.8 ± 0.6 kcal/mol
→ CC.CPNCC=S: barrier 79.1 ± 0.6 kcal/mol; ΔE = 24.7 ± 0.6 kcal/mol  (loss of ethane)
→ CCC(=S)CNPC.[H][H]: barrier 81.6 ± 0.6 kcal/mol; ΔE = 34.1 ± 0.6 kcal/mol  (loss of hydrogen)
→ C.CCC(S)CN=P: barrier 94.4 ± 0.6 kcal/mol; ΔE = 26.9 ± 0.6 kcal/mol  (loss of methane)
→ C=NPC.CCCS: barrier 116.4 ± 0.6 kcal/mol; ΔE = 26.6 ± 0.6 kcal/mol

---

Reactions of Cc1[c-][nH+]c(N)o1
→ CC#CNC(N)=O: barrier 3.5 ± 0.5 kcal/mol; ΔE = -28.5 ± 0.5 kcal/mol  (ring opening)
→ Cc1cnc(N)o1: barrier 40.4 ± 0.5 kcal/mol; ΔE = -49.4 ± 0.5 kcal/mol  ([1,2] hydrogen shift)
→ CC(=C=N)O[C]N: barrier 47.2 ± 0.6 kcal/mol; ΔE = 23.9 ± 0.5 kcal/mol  (ring opening)
→ CC(=O)[C]N[C]N: barrier 48.8 ± 0.5 kcal/mol; ΔE = 36.6 ± 0.5 kcal/mol  (ring opening)
→ CC([O-])=C=NC=[NH2+]: barrier 67.7 ± 0.5 kcal/mol; ΔE = 5.4 ± 0.5 kcal/mol

---

Reactions of C=CC(CF)C(=O)F
→ C=CC(=C)C(=O)F.F: barrier 58.2 ± 0.6 kcal/mol; ΔE = 6.9 ± 0.6 kcal/mol  (loss of hydrogen fluoride)
→ C=CC(=C=O)CF.F: barrier 59.7 ± 0.6 kcal/mol; ΔE = 26.1 ± 0.6 kcal/mol  (loss of hydrogen fluoride)
→ C[C@@H]1[C@@H](F)[C@H]1C(=O)F: barrier 74.3 ± 0.6 kcal/mol; ΔE = 4.6 ± 0.6 kcal/mol
→ FCC1=CCOC1F: barrier 74.4 ± 0.6 kcal/mol; ΔE = 9.1 ± 0.6 kcal/mol
→ C=C/C(CF)=C(/O)F: barrier 74.9 ± 0.6 kcal/mol; ΔE = 17.3 ± 0.6 kcal/mol  ([1,3] hydrogen shift)
→ C=C/C(CF)=C(\O)F: barrier 78.8 ± 0.6 kcal/mol; ΔE = 17.4 ± 0.6 kcal/mol  ([1,3] hydrogen shift)
→ C#C.O/C(F)=C/CF: barrier 79.0 ± 0.6 kcal/mol; ΔE = 60.0 ± 0.6 kcal/mol  (loss of acetylene)

---

Reactions of C=CC(Br)CS.CCC1(Cl)C=N1
→ CCC1(Cl)CN1C/C=C(\Br)CS: barrier 37.6 ± 0.9 kcal/mol; ΔE = -24.2 ± 0.9 kcal/mol  (addition)

---

Reactions of CS[C@@H](C)[C@@H]1C[C@@H]1N
→ CSC(C)CCC=N: barrier 63.2 ± 2.1 kcal/mol; ΔE = -11.3 ± 0.6 kcal/mol
→ C=C(CN)C(C)SC: barrier 67.8 ± 0.6 kcal/mol; ΔE = -6.2 ± 0.6 kcal/mol
→ CSC(C)/C(C)=C\N: barrier 70.3 ± 0.6 kcal/mol; ΔE = -12.3 ± 0.6 kcal/mol

---

Reactions of BNC(=C)O/C(COC)=N\O
→ BNC1(C)ON=C(COC)O1: barrier 30.0 ± 0.8 kcal/mol; ΔE = -24.5 ± 0.8 kcal/mol
→ C=C1NBN(O)C(COC)O1: barrier 32.6 ± 0.8 kcal/mol; ΔE = -33.6 ± 0.8 kcal/mol
→ BNC(=C)O/C(=C\OC)NO: barrier 64.7 ± 0.8 kcal/mol; ΔE = 14.4 ± 0.8 kcal/mol  ([1,3] hydrogen shift)
→ BN=C=C.COC/C(O)=N/O: barrier 65.3 ± 0.8 kcal/mol; ΔE = 19.4 ± 0.8 kcal/mol
→ BN=C=C.COCC(=O)NO: barrier 65.6 ± 0.8 kcal/mol; ΔE = 15.4 ± 0.8 kcal/mol
→ BN=C(C)O/C(COC)=N\O: barrier 70.7 ± 0.8 kcal/mol; ΔE = -3.6 ± 0.8 kcal/mol  ([1,3] hydrogen shift)

---

Reactions of C=C[C@@](C)(S)[C@@H](C)N[SiH3]
→ C/C=C(\C)S.C/C=N/[SiH3]: barrier 48.6 ± 0.6 kcal/mol; ΔE = 18.1 ± 0.6 kcal/mol
→ C[C@@H](N[SiH3])[C@]1(C)S[C@@H]1C: barrier 54.7 ± 0.6 kcal/mol; ΔE = -8.0 ± 0.6 kcal/mol
→ C[C@@H]1S[C@@]1(C)[C@@H](C)N[SiH3]: barrier 55.0 ± 0.7 kcal/mol; ΔE = -8.6 ± 0.6 kcal/mol
→ C[C@H]1N[SiH2][C@H](C)[C@@]1(C)S: barrier 62.0 ± 0.7 kcal/mol; ΔE = -24.0 ± 0.6 kcal/mol
→ C=CC(=C)C(C)N[SiH3].S: barrier 67.9 ± 0.7 kcal/mol; ΔE = 19.0 ± 0.6 kcal/mol  (loss of hydrogen sulfide)
→ C=CC(C)=S.CCN[SiH3]: barrier 70.5 ± 0.7 kcal/mol; ΔE = 17.8 ± 0.6 kcal/mol

---

Reactions of CC1=C[SiH2]CC=C1C(C)N
→ CC1=C(C(C)N)C=C[SiH2]C1: barrier 43.0 ± 0.7 kcal/mol; ΔE = 1.0 ± 0.7 kcal/mol  ([1,5] hydrogen shift)
→ CC1=C[SiH2]CC[C@@]12C[C@@H]2N: barrier 76.2 ± 2.1 kcal/mol; ΔE = 8.2 ± 0.7 kcal/mol
→ C=CN.CC1=C[SiH2]CC=C1: barrier 99.0 ± 0.7 kcal/mol; ΔE = 20.9 ± 0.7 kcal/mol
→ CC1=C[SiH2]CC=C1.CC=N: barrier 99.2 ± 0.7 kcal/mol; ΔE = 17.9 ± 0.7 kcal/mol

---

Reactions of C[C@@H]1SCO[C@@H]1CF
→ CC(/C=C/F)SCO: barrier 72.3 ± 0.6 kcal/mol; ΔE = 9.3 ± 0.6 kcal/mol
→ C/C=C(/CF)OCS: barrier 73.4 ± 2.1 kcal/mol; ΔE = 15.9 ± 0.6 kcal/mol
→ CC(/C=C\F)SCO: barrier 77.9 ± 0.6 kcal/mol; ΔE = 11.2 ± 0.6 kcal/mol
→ C[C@@H]1SCOC[C@@H]1F: barrier 86.2 ± 0.6 kcal/mol; ΔE = -1.9 ± 0.6 kcal/mol
→ C[C@H]1C[C@@H](F)OCS1: barrier 89.2 ± 0.6 kcal/mol; ΔE = -9.0 ± 0.6 kcal/mol
→ CCSCO/C=C/F: barrier 113.5 ± 0.7 kcal/mol; ΔE = 24.0 ± 0.6 kcal/mol

---

Reactions of C=C1CCNN1.CP/C=C(\C)O
→ CPCC(C)(O)CC1=NNCC1: barrier 32.2 ± 0.8 kcal/mol; ΔE = -34.8 ± 0.8 kcal/mol  (addition)

---

Reactions of C=NC(=O)NBr.OC1NC1=S
→ C=N[C@@](O)(NBr)SC1=N[C@@H]1O: barrier 14.0 ± 0.8 kcal/mol; ΔE = 1.0 ± 0.8 kcal/mol  (addition)